Computed reactions, easiest found (gas phase, electronic energies; relative to separate molecules; products apart, ions in contact; closed-shell steps only; machine-learned potential)

Reactant: CO[C@@]1(C)C(C#[S+])=[BH-]C[Si@@H]1C
Product: C=C(OC)[SiH](C)C[BH-]=C=C=[SH+]
Reaction energy: 93 ± 3 kJ/mol
Barrier: 171 ± 3 kJ/mol

Reactant: CO[C@@]1(C)C(C#[S+])=[BH-]C[Si@@H]1C
Product: C=O.CC1=C(C=S)BC[SiH]1C
Reaction energy: 55 ± 3 kJ/mol
Barrier: 194 ± 3 kJ/mol

Reactant: CO[C@@]1(C)C(C#[S+])=[BH-]C[Si@@H]1C
Product: C=C(OC)[SiH](C)C/[BH-]=C/C#[S+]
Reaction energy: 47 ± 3 kJ/mol
Barrier: 225 ± 3 kJ/mol

Reactant: CO[C@@]1(C)C(C#[S+])=[BH-]C[Si@@H]1C
Product: C[Si@H]1CB[C@]23S[C@H]2CO[C@]13C
Reaction energy: -58 ± 3 kJ/mol
Barrier: 240 ± 9 kJ/mol

Reactant: CO[C@@]1(C)C(C#[S+])=[BH-]C[Si@@H]1C
Product: CO/C(C)=[Si](\C)C/[BH-]=C/C#[S+]
Reaction energy: 133 ± 3 kJ/mol
Barrier: 273 ± 3 kJ/mol

Reactant: CO[C@@]1(C)C(C#[S+])=[BH-]C[Si@@H]1C
Product: C=C1C(C#[S+])=[BH-]C[SiH]1C.CO
Reaction energy: 57 ± 3 kJ/mol
Barrier: 279 ± 3 kJ/mol

Reactant: CC1=C(Cl)OCN1C
Product: CC1=COC(Cl)N1C
Reaction energy: -48 ± 2 kJ/mol
Barrier: 252 ± 2 kJ/mol

Reactant: CC1=C(Cl)OCN1C
Product: C=C1[C-](Cl)OC[NH+]1C
Reaction energy: 244 ± 2 kJ/mol
Barrier: 331 ± 2 kJ/mol

Reactant: CC[C@@]1(C)CN[C@@H](O)[C@@H]1C
Product: CC[C@@]1(C)CN=C[C@@H]1C.O
Reaction energy: 34 ± 3 kJ/mol
Barrier: 201 ± 3 kJ/mol

Reactant: CC[C@@]1(C)CN[C@@H](O)[C@@H]1C
Product: CCC(C)(CC)C/N=C\O
Reaction energy: 25 ± 3 kJ/mol
Barrier: 426 ± 3 kJ/mol

Reactant: CNB(C)CO.FOC1CC=N1
Product: CNB(C)CO/C=N\C(C)OF
Reaction energy: -124 ± 4 kJ/mol
Barrier: 313 ± 4 kJ/mol

Reactant: C=NC#CCC(=C)C
Product: CC12CCN=C=C1C2
Reaction energy: 73 ± 2 kJ/mol
Barrier: 174 ± 2 kJ/mol

Reactant: C=NC#CCC(=C)C
Product: C=C(C)C=C=C=NC
Reaction energy: -13 ± 2 kJ/mol
Barrier: 296 ± 2 kJ/mol

Reactant: C=NC#CCC(=C)C
Product: C=NC1=CCC(C)=C1
Reaction energy: -160 ± 2 kJ/mol
Barrier: 305 ± 3 kJ/mol

Reactant: C=NC#CCC(=C)C
Product: C=C1CC=C=NCC1
Reaction energy: -53 ± 2 kJ/mol
Barrier: 414 ± 2 kJ/mol

Reactant: C/C(Cl)=C/C1(N)C=C1N
Product: C/C(Cl)=C/C(N)=C/[C]N
Reaction energy: -41 ± 3 kJ/mol
Barrier: 117 ± 3 kJ/mol

Reactant: C/C(Cl)=C/C1(N)C=C1N
Product: C#CC.NC1=CC1=[NH2+].[Cl-]
Reaction energy: 61 ± 3 kJ/mol
Barrier: 237 ± 3 kJ/mol

Reactant: N=C1NC1(N)Br
Product: N=C([NH-])C(=[NH2+])Br
Reaction energy: 0 ± 2 kJ/mol
Barrier: 54 ± 2 kJ/mol

Reactant: N=C1NC1(N)Br
Product: Br.N=C1N=C1N
Reaction energy: 31 ± 2 kJ/mol
Barrier: 99 ± 2 kJ/mol

Reactant: N=C1NC1(N)Br
Product: N=C(N)Br.[C-]#[NH+]
Reaction energy: -41 ± 2 kJ/mol
Barrier: 128 ± 2 kJ/mol

Reactant: C=C1N2CC12N.SC1CNC1
Product: CC1=NCC1=N.SC1CNC1
Reaction energy: -143 ± 3 kJ/mol
Barrier: 34 ± 3 kJ/mol

Reactant: C=C1CNCP1.COC(C)N1NO1
Product: CO[C@@H](C)N1ON1C[C@@H]1CNCP1
Reaction energy: -93 ± 4 kJ/mol
Barrier: 299 ± 4 kJ/mol

Reactant: S=CC1=CS[C@@H](Cl)[C@@H]1S
Product: S/C=C1/[C@H]2S[C@@H](Cl)[C@@H]1S2
Reaction energy: 81 ± 3 kJ/mol
Barrier: 175 ± 9 kJ/mol

Reactant: S=CC1=CS[C@@H](Cl)[C@@H]1S
Product: S=CC(Cl)SC=C=CS
Reaction energy: 184 ± 3 kJ/mol
Barrier: 232 ± 3 kJ/mol

Reactant: S=CC1=CS[C@@H](Cl)[C@@H]1S
Product: S.S=Cc1csc(Cl)c1
Reaction energy: 26 ± 3 kJ/mol
Barrier: 255 ± 9 kJ/mol

Reactant: S=CC1=CS[C@@H](Cl)[C@@H]1S
Product: S=CC(C=S)=CC(S)Cl
Reaction energy: 100 ± 3 kJ/mol
Barrier: 258 ± 3 kJ/mol

Reactant: S=CC1=CS[C@@H](Cl)[C@@H]1S
Product: Cl[C@@H]1SCC2=CSS[C@H]21
Reaction energy: -32 ± 3 kJ/mol
Barrier: 301 ± 9 kJ/mol

Reactant: S=CC1=CS[C@@H](Cl)[C@@H]1S
Product: S=CC(C=S)=C(S)CCl
Reaction energy: 79 ± 3 kJ/mol
Barrier: 342 ± 3 kJ/mol

Reactant: S=CC1=CS[C@@H](Cl)[C@@H]1S
Product: S=CC(C=S)=CSCCl
Reaction energy: 76 ± 3 kJ/mol
Barrier: 362 ± 3 kJ/mol

Reactant: CSC(N)=C=C(N)O
Product: CS/C(N)=C\C(N)=O
Reaction energy: -151 ± 2 kJ/mol
Barrier: 100 ± 2 kJ/mol

Reactant: CSC(N)=C=C(N)O
Product: CSC([NH3+])=C=C([NH-])O
Reaction energy: 144 ± 2 kJ/mol
Barrier: 147 ± 2 kJ/mol

Reactant: CSC(N)=C=C(N)O
Product: CS.N=C(O)C#CN
Reaction energy: 81 ± 2 kJ/mol
Barrier: 155 ± 2 kJ/mol

Reactant: CSC(N)=C=C(N)O
Product: CSC(N)=C=C=O.N
Reaction energy: -2 ± 2 kJ/mol
Barrier: 171 ± 2 kJ/mol

Reactant: C[C@@]12ONC=C[C@@H]1PO2
Product: CC(=O)O[PH]1=CC=CN1
Reaction energy: -207 ± 3 kJ/mol
Barrier: 79 ± 3 kJ/mol

Reactant: C[C@@]12ONC=C[C@@H]1PO2
Product: CC(=O)OP/C=C/C=N
Reaction energy: -184 ± 3 kJ/mol
Barrier: 127 ± 3 kJ/mol